Calculated relative energies of isomers, kJ/mol (gas phase, electronic energies; best shapes found; ±2 kJ/mol)

isomer,energy
CC(S)(C=O)SC(=O)O,0
CC1(S)COOC(=O)S1,266
CC(=S)COOC(=O)S,317

isomer,energy
CC(=C=S)C(C)SS,0
CSC#CC(C)SS,67
CS/C=C1\C(C)S1=S,98

isomer,energy
CCC(=S)[C@H](S)[C@@H](C)O,0
CC[C@]1(S)S[C@@H]1[C@@H](C)O,3
C/C=C(/S)[C@H](S)[C@@H](C)O,14

isomer,energy
C[C@H]1CCCO[C@@]1(C)C=C=S,0
C[C@H]1CCCO[C@@]1(C)C#CS,51
CC(=C=CS)C(C)CCC=O,61
C=C(C#CS)C(C)CCCO,108
C/C=C/CCOC(C)=C=CS,126
C[C@H]1C[C@@H]2CO[C@@]1(C)[C@@H]2[C]S,141

isomer,energy
CC(C)SC(O)=C=N,0
CC(C)SC#CNO,180
CC(C)SC=C=[NH+][O-],205
CC(C)S[C]/C=N\O,223

isomer,energy
CC(=O)/C=C(/C)CC(C)=O,0
C=C(C)/C=C(/C)OC(C)=O,21
C=C1C=C(C)OC(C)OC1,80
C=C1OCC(C)C=C(C)O1,108

isomer,energy
C/C(=C\Cl)CB(O)Cl,0
C[C@H]1[C@@H](Cl)BO[C@@H]1Cl,127
C/C(=C\Cl)C(Cl)BO,152
C[C@]1(CCl)B(O)[C@@H]1Cl,236

isomer,energy
C/C(O)=C(\C)C(N)P,0
C/C(=C\N)C(C)(O)P,17
C[C@]1(O)P[C@]1(C)CN,22

isomer,energy
CCC1([SiH3])C=CNC1,0
CC/C(=C/C=N)C[SiH3],5
CC[C@]12CNC[C@H]1[SiH2]2,42
CC/C([SiH3])=C\C=N/C,51
CCC1([SiH3])[CH-][NH+]=CC1,125
C=[NH+][CH-]/C=C(\[SiH3])CC,150

isomer,energy
O=C=C=C1CCCSS1,0
O=C=CC(=S)CCC=S,12
O=C=C1SC1CCC=S,103